Computed reactions, easiest found (gas phase, electronic energies; closed-shell steps only; machine-learned potential, ±1.1 kcal/mol)

reactant: FC(F)(F)c1ccc(-n2cccc2)cc1
product: FC(F)(F)c1ccc(C2C=CC=N2)cc1
barrier: 55.8 kcal/mol
reaction energy: 12.5 kcal/mol